Computed reactions, easiest found (electronic energies, gas phase; products apart; from a machine-learned potential)

{"reactant": "C[C@@]1(F)CN[C@H]1F", "reactions_kcal_mol": [{"product": "CC1(F)C=NC1.F", "barrier": 49.4, "reaction_energy": 17.9, "error": 0.5, "type": "loss of hydrogen fluoride"}, {"product": "C=C1CNC1F.F", "barrier": 68.4, "reaction_energy": 21.6, "error": 0.5, "type": "loss of hydrogen fluoride"}, {"product": "C/C(F)=C/F.C=N", "barrier": 74.8, "reaction_energy": 27.5, "error": 2.1, "type": "retro-[2+2] cycloaddition"}, {"product": "CC1=C(F)NC1.F", "barrier": 75.1, "reaction_energy": 22.8, "error": 0.5, "type": "loss of hydrogen fluoride"}, {"product": "CC1=CNC1F.F", "barrier": 76.0, "reaction_energy": 22.6, "error": 0.5, "type": "loss of hydrogen fluoride"}]}

{"reactant": "C=C(CO)OCC(C)C[SiH3]", "reactions_kcal_mol": [{"product": "C=C(C)C[SiH3].CC(=O)CO", "barrier": 47.5, "reaction_energy": -0.4, "error": 0.7}, {"product": "C=CCO.CC1CO[SiH2]C1", "barrier": 58.8, "reaction_energy": -23.4, "error": 0.8}, {"product": "C=C(C)C[SiH3].C=C(O)CO", "barrier": 71.8, "reaction_energy": 12.8, "error": 0.7}, {"product": "CC(C[SiH3])CCC(=O)CO", "barrier": 78.3, "reaction_energy": -19.6, "error": 2.1, "type": "[1,3] shift of a group"}, {"product": "C=C(CO)O[SiH2]CC(C)C", "barrier": 78.4, "reaction_energy": -38.2, "error": 0.7}, {"product": "C=CCO.CC(C=O)C[SiH3]", "barrier": 81.8, "reaction_energy": 12.0, "error": 2.1}, {"product": "C=C=CO.CC(CO)C[SiH3]", "barrier": 90.6, "reaction_energy": 33.9, "error": 0.7}, {"product": "C=COCC(C)C[SiH3].C=O", "barrier": 106.4, "reaction_energy": 21.7, "error": 0.7, "type": "loss of formaldehyde"}]}